Dissociation: 5 computed examples (gas phase, no zero-point energy; closed-shell steps only)

barrier in eV
- CC(C#CN=O)ON → CC=C=C=N[O-].[NH2+]=O: 1.77 ± 0.09
- C=C(CN)C(N)Br → C=C(C=[NH2+])CN.[Br-]: 0.97 ± 0.02
- C=C(C)N1SCCC1(N)Cl → C=C(C)N1SCCC1=[NH2+].[Cl-]: 0.15 ± 0.03
- C[C@](O)(CS)[C@@H](N)Br → CC(O)(C=[NH2+])CS.[Br-]: 0.90 ± 0.03
- O=[N+]([O-])C1C=C[S+]=C1/C=C/CCl → ClC/C=C/c1cccs1.O=[N+]=O: 0.42 ± 0.04